Calculated reactions, lowest barriers found (electronic energies, gas phase; reactants and products apart; closed-shell steps only; from a machine-learned potential, ±0.5 kcal/mol)

reaction, barrier, reaction energy (kcal/mol)
ClC#CC1C=NCC1>>Cl/C=C1/[C@H]2N=CC[C@@H]12,54.6,-3.2
CC1=C[C@@H]1[C@H]1CN1>>C[C@H]1C[C@@H]1[C@H]1C=N1,43.4,-15.6
C=C(NC)C(C)=O>>C/N=C1\CC1(C)O,51.5,37.0
C=C(NC)C(C)=O>>C=C1N(C)C1(C)O,59.5,36.8
C=C(NC)C(C)=O>>C=C([O-])/C(C)=[NH+]/C,60.9,22.4
C=C(NC)C(C)=O>>C/N=C(/C)C(C)=O,67.9,4.9
C=C(NC)C(C)=O>>C=C(O)C(=C)NC,69.0,14.1
C=C(NC)C(C)=O>>C/C(O)=C1\CN1C,72.6,40.6
C=C1C(O)N1CN>>C/C(C=O)=N\CN,28.1,-34.7
C=C1C(O)N1CN>>C=C(C=O)NCN,30.1,-35.8
C=C1C(O)N1CN>>NC/N=C1\CC1O,34.8,0.7
C=C1C(O)N1CN>>C=C(CO)/N=C/N,35.9,-34.1
C=C1C(O)N1CN>>C=N.CC1=NC1O,41.3,12.2
C=C1C(O)N1CN>>C=CN(C=O)CN,50.0,-43.7
C/N=C(/N)C(C)(C)C=N>>CNC(=N)C(C)(C)C=N,42.4,-6.8
COC1(S)C=C1.NOCCCS>>CO[C@@]1(S)C[C@H]1[C@H](S)CCON,74.4,-46.7
CONC(=O)Br>>Br.CON=C=O,37.9,24.2
CONC(=O)Br>>CO/N=C(/O)Br,51.5,11.8
CONC(=O)Br>>C=O.N=C(O)Br,51.9,-11.4
CCC[C@@H](F)[C@]12O[C@H]1P2>>CCCC(F)C(=O)C=P,18.3,-44.4
CCC[C@@H](F)[C@]12O[C@H]1P2>>CCCC(F)C(=P)C=O,18.9,-44.1
CCC[C@@H](F)[C@]12O[C@H]1P2>>CCC[C@@H](F)[C@]1(O)C=P1,41.0,-27.4